Addition, calculated barrier and reaction energy (electronic energies, gas phase; relative to separate molecules; closed-shell steps only)

barrier, reaction energy in kcal/mol
C=CC(Cl)N=C.CC1(C)CSP1 | C=N[C@H](Cl)[C@@H](C)P1SCC1(C)C | 42.3 ± 0.8 | -30.3 ± 0.8
N[C@]12C[C@H]1[C@H]2Cl.S=CC(S)SS | SS[C@@H](S)CSN[C@]12C[C@H]1[C@H]2Cl | 43.7 ± 0.8 | -12.1 ± 0.8
O=C1OP1.O=c1cccco1 | O=C1C=CC(P2OC2=O)CO1 | 41.1 ± 0.8 | -17.2 ± 0.8
C/C=C\C(=O)F.CN(O)C(=O)O | CCC(OC(=O)N(C)O)C(=O)F | 41.9 ± 0.8 | -12.2 ± 0.8
C/C(BO)=C\N.CC1=NSCN1 | C[C@]1([C@@](C)(BO)C=N)NCSN1 | 34.1 ± 0.8 | 1.3 ± 0.8
C=C(C)ONS.S=C(Cl)C1CS1 | C=C(CS[C@H](Cl)[C@@H]1CS1)ONS | 22.8 ± 0.8 | -15.8 ± 0.8
C#CSSNC.CC(=S)C(=O)S | C=C(OC(=S)C(C)=S)SSNC | 26.7 ± 0.9 | -26.9 ± 0.8
ClC1(Br)CC1.FC1=NCC1 | F[C@]1([C@H]2C[C@]2(Cl)Br)CCN1 | 72.5 ± 0.8 | -20.6 ± 0.7
C=NC(=N)Cl.CC(C)OC=S | CC(C)OC(=S)CNC(=N)Cl | 78.2 ± 0.8 | -35.2 ± 0.8
C=N/C(N)=N/C.N#CC1=C2SCN2O1 | C=N/C(N)=N/CC12SCN1OC2=C=N | 63.0 ± 2.3 | -20.5 ± 1.0